Lowest calculated barriers found (gas phase, electronic energies; products apart; from a machine-learned potential, ±0.6 kcal/mol)

reaction, reaction energy, barrier (kcal/mol)
C/C=C/CO/C(C)=C\O>>C=C[C@H](C)[C@H](O)C(C)=O,-21.9,23.4
C/C=C/CO/C(C)=C\O>>C=C[C@H](C)[C@@H](O)C(C)=O,-21.3,33.5
C/C=C/CO/C(C)=C\O>>C[C@H]1CCO[C@@]1(C)C=O,-24.1,41.0
C/C=C/CO/C(C)=C\O>>CC(=O)[C@H](O)[C@@H]1C[C@H]1C,-12.8,61.4
O=C(O)OCOC(F)(F)F>>C=O.O=C=O.OC(F)(F)F,+9.7,38.3
O=C(O)OCOC(F)(F)F>>O=C=O.OCOC(F)(F)F,-4.6,47.2
O=C(O)OCOC(F)(F)F>>C=O.O=C(O)OC(F)(F)F,+21.7,64.1
O=C(O)OCOC(F)(F)F>>O=C(F)F.O=C(O)OCF,+9.4,67.1